Computed reactions and barriers (gas phase, no zero-point energy; products apart; machine-learned potential)

C[BH-:2](C)[NH+:1]1CC1C=O>>C[B:2](C)[N:1]1CC1C=O.[H:3][H:4]
broken N1–H3, B2–H4; formed H3–H4
activation energy 1.90 ± 0.03 eV   reaction energy 0.11 ± 0.02 eV

C[BH-](C)[NH+:2]1[CH2:1][CH:3]1C=[O:4]>>C[BH-](C)[N+:2](=[CH2:1])/[CH:3]=C\[OH:4]
broken C1–C3, N2–H5; formed O4–H5
activation energy 2.25 ± 0.03 eV   reaction energy 0.10 ± 0.02 eV

C[BH-:3](C)[NH+:2]1C(C=O)[CH2:1]1>>C[B:3](C)[NH:2]C(C=O)[CH3:1]
broken C1–N2, B3–H4; formed C1–H4
activation energy 2.40 ± 0.03 eV   reaction energy -2.26 ± 0.02 eV

C[BH-](C)[NH+:1]1CC1[CH:2]=[O:3]>>C[BH-](C)[N+:1]12CC1[CH:2]2[OH:3]
broken N1–H4; formed N1–C2, O3–H4
activation energy 2.41 ± 0.03 eV   reaction energy 1.04 ± 0.03 eV

* * *

CN(C)[C:2]1([CH2:1]C)C[S:3]1>>CN(C)/[C:2](C[SH:3])=[CH:1]/C
broken C1–H4, C2–S3; formed S3–H4
activation energy 1.59 ± 0.02 eV   reaction energy 0.19 ± 0.02 eV

CC[C:1]1(N(C)C)[CH2:2][S:3]1>>CC[CH:1](N(C)C)[CH:2]=[S:3]
broken C1–S3, C2–H4; formed C1–H4
activation energy 2.03 ± 0.03 eV   reaction energy 0.33 ± 0.02 eV

CC[C:1]1([N:2](C)C)[CH2:3][S:4]1>>CC[C:1]([CH2:3][N:2](C)C)=[S:4]
broken C1–N2, C3–S4; formed N2–C3
activation energy 2.66 ± 0.02 eV   reaction energy 0.11 ± 0.02 eV

C[CH2:1][C:2]1([N:3](C)C)C[S:4]1>>C/[CH:1]=[C:2](\C[S-:4])[NH+:3](C)C
broken C1–H5, C2–S4; formed N3–H5
activation energy 3.11 ± 0.02 eV   reaction energy 1.58 ± 0.02 eV

CN(C)[C:2]1([CH2:1]C)[CH2:3][S:4]1>>CN(C)[C:2]([CH2:3][CH2:1]C)=[S:4]
broken C1–C2, C3–S4; formed C1–C3
activation energy 3.28 ± 0.09 eV   reaction energy -0.62 ± 0.02 eV

C[CH2:1][C:2]1([N:3](C)C)CS1>>C/[CH:1]=[C:2]1/CS1.C[NH:3]C
broken C1–H4, C2–N3; formed N3–H4
activation energy 3.29 ± 0.03 eV   reaction energy 1.33 ± 0.02 eV

* * *

CC[C@@H:3]([C@H:2](O)N=[CH2:1])[OH:4]>>CC[CH:3]=[O:4].O/[CH:2]=N/[CH3:1]
broken C2–C3, O4–H5; formed C1–H5
activation energy 2.00 ± 0.02 eV   reaction energy 0.21 ± 0.02 eV

CC[C@@H:3]([C@H:2](O)N=[CH2:1])[OH:4]>>CC[CH:3]=[O:4].O/[CH:2]=N\[CH3:1]
broken C2–C3, O4–H5; formed C1–H5
activation energy 2.10 ± 0.02 eV   reaction energy 0.36 ± 0.02 eV

C[CH2:4][C@H:3](O)[C@H:2](O)N=[CH2:1]>>C/[CH:4]=[CH:3]/O.O/[CH:2]=N/[CH3:1]
broken C2–C3, C4–H5; formed C1–H5
activation energy 2.31 ± 0.03 eV   reaction energy 0.58 ± 0.02 eV

CC[C@@H]([C@H](O)[N:2]=[CH2:1])[OH:3]>>CC[C@H]1[C@H](O)[NH:2][CH2:1][O:3]1
broken O3–H4; formed C1–O3, N2–H4
activation energy 2.50 ± 0.02 eV   reaction energy -0.39 ± 0.02 eV

C=N[C@@H](O)[C@@H:1]([OH:2])[CH2:3]C>>C=NC(O)/[CH:1]=[CH:3]/C.[OH2:2]
broken C1–O2, C3–H4; formed O2–H4
activation energy 3.05 ± 0.02 eV   reaction energy 0.68 ± 0.02 eV